Computed activation energies (gas phase, no zero-point energy; closed-shell steps only)

**C=C(N)N=C=C=C1CC1**

| product | barrier (kcal/mol) | kind |
|---|---|---|
| NC1=NC(=C=C2CC2)C1 | 29.8 ± 0.6 | ring closure (ring of 4) |
| NC1=N[C]C(=C2CC2)C1 | 37.2 ± 0.7 | ring closure (ring of 5) |
| C=C=N.N#CC=C1CC1 | 38.2 ± 0.6 |  |

**CC(C)N(C)CN**

| product | barrier (kcal/mol) | kind |
|---|---|---|
| C=N.CNC(C)C | 53.0 ± 0.5 |  |
| C=CC.CNCN | 68.7 ± 0.5 | loss of propene |
| C=NC(C)C.CN | 90.1 ± 0.5 | loss of methylamine |

**COCC(C)P(C)OC**

| product | barrier (kcal/mol) | kind |
|---|---|---|
| C=PC(C)COC.CO | 62.7 ± 0.6 | loss of methanol |
| C=O.COCC(C)PC | 84.7 ± 0.6 | loss of formaldehyde |
| C.CO/C=C/P(C)OC | 93.6 ± 2.1 | loss of methane |
| CCCOCP(C)OC | 97.9 ± 0.6 |  |